Ring opening: 7 computed examples (gas phase, no zero-point energy)

(reaction energy; kcal/mol)
O[C@@H](F)[C@]1(F)CN1>>[CH2-]/[NH+]=C(/F)C(O)F  +31.9 ± 0.5
CN(N)C1C2=CCOC=C21>>C=CC1=C(C=O)C1N(C)N  -18.9 ± 0.7
C[C@@H]1C=C(CO)[C@H]1C>>C/C=C(/C=C/C)CO  -9.4 ± 0.3
C#CCN1C(N)=NNC1C>>C#CC/N=C(\N)[N-]/[NH+]=C/C  +14.4 ± 0.7
CC(=C=N)NC1=CNO1>>CC(=C=N)NC(=O)C=N  -78.7 ± 0.6
C[C@@]12C=C[C@@H]1[C@@H]2Br>>CC1=CC=CC1Br  -47.9 ± 0.5
CCOCNC1=NC(O)C1>>C=C(/N=C\O)NCOCC  -4.5 ± 0.7